Reactions found by calculation (gas phase, no zero-point energy; relative to separate molecules; ±0.8 kcal/mol)

reactant: N[C:4](CO)=[CH2:3].O=C(O)/[CH:2]=C/[NH2:1]
product: N[C@@:4](CO)([C@H:2](C=[NH:1])C(=O)O)[CH3:3]
bonds: broken N1–H5; formed C2–C4, H5–C3
barrier: 25.1 kcal/mol
reaction energy: -14.7 kcal/mol